Calculated barriers for different R in [R]C(=C)C with water (addition) (electronic energies, gas phase; relative to separate molecules; closed-shell steps only; lowest routes found)

R = carboxymethyl: C=C(C)CC(=O)O.O → CC(C)(O)CC(=O)O

barrier, reaction energy (kcal/mol)
R = amino, 41.3 ± 0.3, -15.6 ± 0.3
R = cyclopropyl, 52.8 ± 0.3, -15.3 ± 0.3
R = carboxymethyl, 53.7 ± 0.3, -18.5 ± 0.3
R = H, 55.1 ± 0.2, -15.1 ± 0.2
R = 2-furyl, 55.7 ± 0.4, -11.4 ± 0.4
R = methylsulfinyl, 56.1 ± 0.5, -19.7 ± 0.5
R = acetyl, 56.1 ± 0.3, -15.1 ± 0.3